Computed barriers and reaction energies (gas phase, no zero-point energy; ±2 kJ/mol)

COC#CC([OH:1])=[S:2]>>COC#CC(=[O:1])[SH:2]
broken O1-H3; formed S2-H3
barrier 121 kJ/mol; ΔE -5 kJ/mol

OC(=S)[C:2]#CO[CH3:1]>>OC(=S)/[CH:2]=[C-]/[O+]=[CH2:1]
broken C1-H3; formed C2-H3
barrier 269 kJ/mol; ΔE 167 kJ/mol